Calculated reactions (electronic energies, gas phase)

reaction, barrier (kcal/mol)
CC(O)C(=O)S/N=N/C=O>>C#[O+].CC(O)C(=O)[S-].N#N  30.6 ± 2.1
CC(O)C(=O)S/N=N/C=O>>CC(O)C(=S)OC=O.N#N  34.5 ± 2.1
CC(O)C(=O)S/N=N/C=O>>CC(O)C(O)=S.N#N.[C-]#[O+]  43.4 ± 0.7
CC(O)C(=O)S/N=N/C=O>>C/C(O)=C(\O)S/N=N/C=O  74.5 ± 0.7
CC(O)C(=O)S/N=N/C=O>>C=CC(=O)S/N=N/C=O.O  75.2 ± 0.7